Lowest calculated barriers found (gas phase, electronic energies; reactants and products apart; closed-shell steps only)

**C=C(N=O)C(Cl)(Cl)SSC**

| product | reaction energy (kJ/mol) | barrier (kJ/mol) | kind |
|---|---|---|---|
| CSSC(Cl)(Cl)C1=NOC1 | -24 ± 3 | 135 ± 3 | ring closure (ring of 4) |
| CSS/C(Cl)=C(\CCl)N=O | -39 ± 3 | 180 ± 3 | [1,3] shift of a group |
| CC1(N=O)CSSC1(Cl)Cl | -81 ± 3 | 259 ± 9 |  |

* * *

**C/C(C=N)=C\N.C1CP2CN12**

| product | reaction energy (kJ/mol) | barrier (kJ/mol) | kind |
|---|---|---|---|
| CC1=CNP2CCN2CC1N | -174 ± 3 | 176 ± 3 |  |

* * *

**CC(=O)C(=C=C(C)O)/N=C/O**

| product | reaction energy (kJ/mol) | barrier (kJ/mol) | kind |
|---|---|---|---|
| CC(=O)C(=C=C(C)O)NC=O | -68 ± 3 | 148 ± 3 | [1,3] hydrogen shift |
| CC(=O)/C=C(/N=C/O)C(C)=O | -97 ± 3 | 168 ± 3 | [1,3] hydrogen shift |
| C=C(O)/C=C(\N=C\O)C(C)=O | -85 ± 3 | 259 ± 3 | [1,3] hydrogen shift |
| CC(=O)/C(C#CO)=N/C(C)O | +78 ± 3 | 342 ± 3 | [1,5] shift of a group |
| C.CC(=O)C(=C=C=O)/N=C/O | +48 ± 3 | 389 ± 3 | loss of methane |

* * *

**C=C=C1C(N)NC1(C)C**

| product | reaction energy (kJ/mol) | barrier (kJ/mol) | kind |
|---|---|---|---|
| CC#CC(C)(C)NC=N | -55 ± 3 | 191 ± 3 |  |
| C=C=C(C=N)C(C)(C)N | -47 ± 3 | 231 ± 3 |  |
| C=C(C)NC(N)C#CC | -10 ± 3 | 238 ± 3 |  |
| C=C=C1C=NC1(C)C.N | +58 ± 3 | 253 ± 3 | loss of ammonia |
| C#C/C(=C\N)C(C)(C)N | -48 ± 3 | 327 ± 3 |  |

* * *

**CC1SSC(Cl)=NC(=O)S1**

| product | reaction energy (kJ/mol) | barrier (kJ/mol) | kind |
|---|---|---|---|
| CC(=S)SC(=O)NC(=S)Cl | +16 ± 3 | 182 ± 3 |  |
| CC(=S)SSC(Cl)N=C=O | +4 ± 3 | 197 ± 3 |  |
| C=CSS/C(Cl)=N\C(O)=S | +70 ± 3 | 215 ± 3 |  |
| CC1SO/C(=N\C(=S)Cl)S1 | +103 ± 3 | 240 ± 3 | [1,5] shift of a group |

* * *

**C=C1OC[C@H]2C[C@]1(C)CP2**

| product | reaction energy (kJ/mol) | barrier (kJ/mol) | kind |
|---|---|---|---|
| C[C@@]12CP[C@@H](CCC1=O)C2 | -91 ± 3 | 278 ± 9 | [1,3] shift of a group |
| C=P[C@H]1CO[C@@H]2C[C@]2(C)C1 | +132 ± 3 | 431 ± 9 |  |
| C=C1CC(PC)COC1=C | +75 ± 3 | 448 ± 3 |  |
| C=C1OCC=PCC1(C)C | +87 ± 3 | 452 ± 3 |  |

* * *

**CNO/C=C\CC(O)=C(C)C**

| product | reaction energy (kJ/mol) | barrier (kJ/mol) | kind |
|---|---|---|---|
| C=N.CC(C)=C(O)CCC=O | -116 ± 3 | 127 ± 3 |  |
| C=C(C)[C@]1(O)C[C@@H]1CONC | +56 ± 3 | 211 ± 3 |  |

* * *

**CC[C@H](C)[C@H](Cl)C(C)=O**

| product | reaction energy (kJ/mol) | barrier (kJ/mol) | kind |
|---|---|---|---|
| CC/C(C)=C/C(C)=O.Cl | +57 ± 3 | 244 ± 3 | loss of hydrogen chloride |
| C/C(O)=C\Cl.C=CCC | +155 ± 3 | 255 ± 3 |  |
| CC[C@@H](C(C)=O)[C@H](C)Cl | -12 ± 3 | 281 ± 3 |  |
| CCC(C)/C(Cl)=C(/C)O | +44 ± 3 | 285 ± 3 | [1,3] hydrogen shift |
| CC(=O)CCC(C)CCl | -6 ± 3 | 422 ± 3 |  |